Easiest reactions found, calculated (gas phase, electronic energies; relative to separate molecules; products apart, ions in contact; closed-shell steps only)

reaction, barrier, reaction energy (kcal/mol)
C#C/C=C\C=C\C1CCC1 -> C1=CC=CC(C2CCC2)C=1 | 40.0 ± 0.4 | 14.2 ± 0.4
C#C/C=C\C=C\C1CCC1 -> C1=C[C@@H]2[C@H](C=1)[C@H]2C1CCC1 | 64.1 ± 2.0 | 47.9 ± 2.0
C#C/C=C\C=C\C1CCC1 -> C1=CC/C(=C/C2CCC2)C=1 | 80.0 ± 2.0 | 34.0 ± 2.0
C=C(N)N[C@@](N)(Br)[C@@H](C)Br -> C/C(N)=[NH+]\C(=N)C(C)Br.[Br-] | 29.2 ± 0.7 | -20.5 ± 0.8
C=C(N)N[C@@](N)(Br)[C@@H](C)Br -> C=C(N)N.CC(Br)C(=N)Br | 70.7 ± 0.7 | 16.9 ± 0.7
C=C/C=C/c1cccs1.Nc1ccccc1 -> NC1=C[C@@H]2[C@@H](c3cccs3)C=CC[C@@H]2C=C1 | 35.2 ± 1.2 | -4.4 ± 1.1
OCC/C=C/C=C/c1cccs1 -> [O-]CC/C=C/C/C=C1/C=CC=[S+]1 | 106.1 ± 2.2 | 70.2 ± 2.2